Partners for C=CC(=O)CS: lowest calculated barriers found (gas phase, electronic energies; relative to separate molecules; machine-learned potential, ±0.7 kcal/mol)

| partner | products | barrier (kcal/mol) | reaction energy (kcal/mol) |
|---|---|---|---|
| 2-methoxybutadiene | C=C(OC)C1CCC=C(CS)O1 | 20.3 | -26.3 |
| methyl vinyl ether | COC1CC=C(CS)OC1 | 29.1 | -24.4 |
| methanol | COC/C=C(\O)CS | 21.7 | -9.0 |
| isoprene | CC1=CCC(C(=O)CS)CC1 | 15.0 | -43.9 |
| hydrogen bromide | O/C(=C\CBr)CS | 6.6 | -13.0 |
| ozone | O=C(CS)C1COOO1 | 1.7 | -53.9 |
| nitrone | C=CC(=O)CSCN(C)O | 4.3 | -20.5 |
| methyl azide | CN1CC(C(=O)CS)N=N1 | 12.4 | -27.8 |